Computed reactions, easiest found (gas phase, electronic energies; products apart; closed-shell steps only; machine-learned potential, ±1.2 kJ/mol)

**COCC1CCO1**
- C=CCOC.C=O: reaction energy 52 kJ/mol   barrier 267 kJ/mol  (retro-[2+2] cycloaddition)
- C=C.COCC=O: reaction energy 35 kJ/mol   barrier 270 kJ/mol  (retro-[2+2] cycloaddition)
- CO/C=C/CCO: reaction energy -55 kJ/mol   barrier 272 kJ/mol
- CO/C=C\CCO: reaction energy -48 kJ/mol   barrier 280 kJ/mol
- COC1CCOC1: reaction energy -75 kJ/mol   barrier 316 kJ/mol
- C=C1CCO1.CO: reaction energy 49 kJ/mol   barrier 332 kJ/mol  (loss of methanol)
- COC/C=C/CO: reaction energy -31 kJ/mol   barrier 369 kJ/mol
- C=CC(O)COC: reaction energy -46 kJ/mol   barrier 378 kJ/mol